Loss of hydrogen fluoride: 10 computed examples (gas phase, electronic energies; products apart; closed-shell steps only; machine-learned potential, ±2 kJ/mol)

reaction energy in kJ/mol
NNC(F)F | F.N/N=C\F | 47
C=C[C@@H](C)[C@H](C)[C@@H](N)F | C=C[C@@H](C)[C@H](C)C=N.F | 66
FC(F)C1(F)CC1 | F.FC(F)C1=CC1 | 164
CCC(CO)OCF | F.OCC1CCCO1 | 5
C=C(F)C=N | C#CC=N.F | 123
FC(F)C1(F)CC1 | F.F[C@@H]1[C@@H]2C[C@]12F | 165
C=C(F)C=N | C=C=C=N.F | 148
C[C@@H](F)[C@H](O)CNO | C/C=C(/O)CNO.F | 54
C#CC(N)(F)C#COC | C#CC(=N)C#COC.F | 26
C=NC#CC(N)(F)OC | C=NC#CC(=N)OC.F | 25